Calculated start, saddle point and product (gas phase, electronic energies; machine-learned potential, ±3 kJ/mol)

CC(=O)C(C)CCC=N → CC1=C(C)OC(N)CC1

Start (Å)
C -0.6 -0.6 -2.6
C -1.0 -0.1 -1.2
O -1.9 0.6 -1.0
C -0.1 -0.6 -0.1
C -0.2 -2.1 0.0
C -0.4 0.1 1.2
C -0.1 1.6 1.3
C 1.3 1.9 1.3
N 2.2 1.0 1.4
H -1.0 0.1 -3.3
H -1.1 -1.5 -2.8
H 0.5 -0.7 -2.7
H 0.9 -0.4 -0.3
H -1.2 -2.4 0.3
H 0.1 -2.6 -0.9
H 0.4 -2.5 0.8
H 0.1 -0.4 2.0
H -1.5 -0.0 1.4
H -0.6 2.0 2.2
H -0.6 2.1 0.4
H 1.6 3.0 1.3
H 3.2 1.4 1.4

Saddle point (Å), 153 kJ/mol above the start
C -0.0 -0.5 -2.4
C -0.4 0.1 -1.1
O -0.6 1.3 -1.0
C -0.2 -0.7 0.1
C -0.0 -2.2 0.0
C -0.8 -0.1 1.3
C -0.5 1.4 1.6
C 0.6 1.9 0.8
N 1.6 1.1 0.7
H -0.1 0.3 -3.2
H -0.7 -1.3 -2.7
H 1.0 -0.9 -2.5
H 1.1 0.0 0.4
H -1.0 -2.7 0.1
H 0.5 -2.5 -0.9
H 0.5 -2.5 0.9
H -0.5 -0.7 2.2
H -1.9 -0.2 1.3
H -0.2 1.5 2.7
H -1.4 2.0 1.4
H 0.7 2.9 0.4
H 2.4 1.4 0.0

Product (Å), -17 kJ/mol from the start
C 0.2 -0.4 -2.4
C -0.0 0.0 -1.0
O 0.4 1.3 -0.8
C -0.5 -0.8 0.0
C -0.8 -2.2 -0.2
C -0.7 -0.2 1.4
C -0.6 1.3 1.4
C 0.6 1.7 0.5
N 1.8 1.3 1.1
H -0.3 0.4 -3.1
H -0.3 -1.3 -2.7
H 1.2 -0.4 -2.7
H 1.9 0.3 1.1
H -1.9 -2.4 0.0
H -0.6 -2.6 -1.1
H -0.3 -2.8 0.6
H 0.1 -0.6 2.1
H -1.6 -0.5 1.8
H -0.5 1.7 2.4
H -1.5 1.7 1.0
H 0.6 2.8 0.4
H 2.6 1.6 0.5

Changing bonds at start, saddle and product (Å; atoms numbered as listed): C4–H13 1.09, 1.52, 2.78; O3–C8 4.27, 2.24, 1.44; N9–H13 2.56, 1.20, 1.01